Calculated relative energies of isomers, kcal/mol (gas phase, electronic energies; best shapes found; from a machine-learned potential, ±0.6 kcal/mol)

| isomer | energy |
|---|---|
| OCSC1(F)CC=CO1 | 0 |
| OC1(F)CC=COCS1 | 0 |
| O=C/C=C\C(F)SCO | 9 |
| O=C[C@H]1C[C@]1(F)SCO | 16 |

---

| isomer | energy |
|---|---|
| C/N=C/NCC(C)=N | 0 |
| C=N/C=N\CC(C)N | 13 |
| CC1CN=CN(C)N1 | 15 |
| C/C=C/N=C\N(C)N | 33 |
| C/C=N\N(C)/C=N\C | 33 |
| C=NCN(C)/N=C/C | 35 |
| C=N[CH-]/[N+](C)=N\CC | 47 |
| C[C-]1CN=C[NH+](C)N1 | 98 |